Loss of water, calculated (gas phase, no zero-point energy; products apart, ions in contact; closed-shell steps only; machine-learned potential, ±0.6 kcal/mol)

reaction energy in kcal/mol
CCC(=S)C(C)(O)S | CCC(=S)C(C)=S.O | 12.5
CC(OC(C)F)=C(O)O | CC(=C=O)OC(C)F.O | 22.7
CC(O)(CO)N[SiH3] | C/C(CO)=N/[SiH3].O | 18.9
CC(=N)C(C)N(C)O | C=NC(C)C(C)=N.O | -21.9
C/N=C(\C)C(O)(O)OC | C/N=C(\C)C(=O)OC.O | 2.9
N#CN(S)C(O)O | N#C/[N+]([S-])=C\O.O | 30.2
OCCC[S-] | C=CC[S-].O | 10.1
NCC=[N+]([O-])[O-] | N=C/C=N/[O-].O | -25.7
CC#C[SiH](O)N(C)O | CC#C/[Si](O)=N\C.O | -4.2
CC(=O)C(N)N(C)O | C=NC(N)C(C)=O.O | -21.3